Computed reactions, easiest found (gas phase, electronic energies; products apart; ±0.4 kcal/mol)

From BCSC#N
  CBN=C=S   Ea = 34.7 kcal/mol; ΔE -48.9 kcal/mol
  B=C.N=C=S   Ea = 54.9 kcal/mol; ΔE +28.5 kcal/mol
  B1CS[C]N1   Ea = 58.0 kcal/mol; ΔE -18.9 kcal/mol
  B1CSC=N1   Ea = 58.8 kcal/mol; ΔE -36.4 kcal/mol
  N=C1C2[BH2-][S+]12   Ea = 76.9 kcal/mol; ΔE +8.1 kcal/mol